Computed barriers and reaction energies (gas phase, electronic energies; reactants and products apart; closed-shell steps only)

CSC(Cl)[OH:3].ClN1OC2=C(B2)[C:2]1=[S:1]>>CS[C@H](Cl)[O:3][C@@:2]1([SH:1])C2=C(B2)ON1Cl
broken O3–H4; formed S1–H4, C2–O3
barrier 1.86 ± 0.04 eV, ΔE = -0.09 ± 0.04 eV

* * *

C[C:3](NCC(O)C(=[CH2:1])[CH3:2])=[S:4]>>C[C@H:3]1NC[C@@H](O)C(=[CH2:2])[CH2:1][S:4]1
broken C2–H5; formed C1–S4, C3–H5
barrier 2.32 ± 0.03 eV, ΔE = 0.33 ± 0.03 eV

CC(=[CH2:1])[CH:2](O)CN[C:3](C)=[S:4]>>CC1=[C:2](O)CN[CH:3](C)[S:4][CH2:1]1
broken C2–H5; formed C1–S4, C3–H5
barrier 2.45 ± 0.03 eV, ΔE = 0.32 ± 0.03 eV

C[C:2](C(O)CNC([CH3:3])=[S:4])=[CH2:1]>>C[C@@H:2]1[C@H](O)CNC(=[CH2:3])[S:4][CH2:1]1
broken C3–H5; formed C1–S4, C2–H5
barrier 2.58 ± 0.03 eV, ΔE = 0.10 ± 0.03 eV

CC(=S)NCC([C:2](C)=[CH2:1])[OH:3]>>CC(=S)NCC1[C:2](C)([CH3:1])[O:3]1
broken O3–H4; formed C1–H4, C2–O3
barrier 2.90 ± 0.03 eV, ΔE = 0.38 ± 0.03 eV

C=C(C)C(O)C[NH:1][C:2](=S)[CH3:3]>>C=C(C)C(O)C[N:1]=[C:2]=S.[CH4:3]
broken N1–H4, C2–C3; formed C3–H4
barrier 4.00 ± 0.03 eV, ΔE = 0.70 ± 0.03 eV

C=C(C)[CH:1](O)[CH2:2][NH:3]C(C)=[S:4]>>C=C(C)[CH2:1]O.CC1=[N:3][CH2:2][S:4]1
broken C1–C2, N3–H5; formed C1–H5, C2–S4
barrier 4.81 ± 0.03 eV, ΔE = 1.54 ± 0.03 eV

* * *

NCC/C(=C/[CH3:2])N=[CH2:1]>>NCC/C(C=[CH2:2])=N/[CH3:1]
broken C2–H3; formed C1–H3
barrier 1.59 ± 0.03 eV, ΔE = -0.05 ± 0.02 eV

C=N/C(=[CH:1]\C)[CH2:2][CH2:3][NH2:4]>>C=NC([CH2:1]C)=[CH2:2].[CH2:3]=[NH:4]
broken C2–C3, N4–H5; formed C1–H5
barrier 2.28 ± 0.03 eV, ΔE = 0.98 ± 0.02 eV

C=N/[C:1](CC[NH2:3])=[CH:2]\C>>C=N[C:1]1([CH2:2]C)CC[NH:3]1
broken N3–H4; formed C1–N3, C2–H4
barrier 2.86 ± 0.02 eV, ΔE = 0.19 ± 0.02 eV

C=N/C(=C\C)[CH2:1][CH2:2][NH2:3]>>C=N/C(=C\C)[CH:1]=[CH2:2].[NH3:3]
broken C1–H4, C2–N3; formed N3–H4
barrier 3.05 ± 0.03 eV, ΔE = 0.53 ± 0.02 eV

NCC/C(N=[CH2:1])=[CH:2]/[CH3:3]>>NCCC1=N[CH2:1][CH2:3][CH2:2]1
broken C3–H4; formed C1–C3, C2–H4
barrier 3.12 ± 0.02 eV, ΔE = -0.93 ± 0.02 eV

* * *

C/C(=[CH:1]/O)[S:2][CH2:3]N=[NH:4]>>CC([CH:1](O)[NH:4]N=[CH2:3])=[S:2]
broken S2–C3; formed C1–N4
barrier 1.13 ± 0.02 eV, ΔE = 0.01 ± 0.02 eV

C/C(=C/O)[S:1][CH2:2][N:3]=[NH:4]>>C/C(=C/O)[SH+:1][CH2-:2].[N:3]#[N:4]
broken C2–N3, N4–H5; formed S1–H5
barrier 1.40 ± 0.02 eV, ΔE = 0.42 ± 0.02 eV

C/C(=C/[OH:1])[S:2][CH2:3]N=N>>CC(C=[O:1])=[S:2].N=N[CH3:3]
broken O1–H4, S2–C3; formed C3–H4
barrier 3.02 ± 0.02 eV, ΔE = 0.70 ± 0.02 eV

C/[C:1](S[CH2:3]N=[NH:4])=[CH:2]/O>>C[C:1]1([CH2:2]O)S[CH:3]=N[NH:4]1
broken C3–H5; formed C1–N4, C2–H5
barrier 3.36 ± 0.02 eV, ΔE = -0.83 ± 0.02 eV

* * *

CS[B:3](C(F)=C=O)[CH2:2][CH3:1]>>CS[BH:3]C(F)=C=O.[CH2:1]=[CH2:2]
broken C1–H4, C2–B3; formed B3–H4
barrier 2.29 ± 0.03 eV, ΔE = 1.54 ± 0.03 eV

CSB(C[CH3:1])[C:2](F)=[C:3]=O>>CSB1C[CH2:1][C:3](=O)[CH:2]1F
broken C1–H4; formed C1–C3, C2–H4
barrier 2.33 ± 0.03 eV, ΔE = -0.74 ± 0.03 eV

CSB([CH2:1]C)[C:2](F)=[C:3]=O>>CSB1[C@H:1](C)[C:3](=O)[C@@H:2]1F
broken C1–H4; formed C1–C3, C2–H4
barrier 2.83 ± 0.03 eV, ΔE = 0.10 ± 0.03 eV

CSB(C(F)=[C:2]=[O:3])[CH2:1]C>>CSB1C(F)=[C:2]([OH:3])[CH:1]1C
broken C1–H4; formed C1–C2, O3–H4
barrier 3.15 ± 0.03 eV, ΔE = 0.11 ± 0.03 eV

* * *

C1C2N1N[CH:1]=[N:2]2.ClC1(O[NH2:3])CC1>>ClC1(O[NH:3][C@@H:1]2NN3C[C@H]3[NH:2]2)CC1
broken N3–H4; formed C1–N3, N2–H4
barrier 2.19 ± 0.04 eV, ΔE = -0.34 ± 0.04 eV

* * *

CC[C@@H]1C[C@H]1[PH:1][C:2](=O)[S:3]C>>CC[C@@H]1C[C@H]1[P:1]=[C:2]=O.C[SH:3]
broken P1–H4, C2–S3; formed S3–H4
barrier 2.02 ± 0.03 eV, ΔE = 0.99 ± 0.03 eV

CC[C@@H]1C[C@H]1[PH:1][C:2](=O)[S:3]C>>CC[C@@H]1C[C@H]1[PH:1][S:3]C.[O+]#[C-:2]
broken P1–C2, C2–S3; formed P1–S3
barrier 2.23 ± 0.03 eV, ΔE = -0.01 ± 0.03 eV

CC[C@@H]1C[C@H]1[PH:1][C:2](SC)=[O:3]>>CC[C@@H]1C[C@H]1[P:1]1[C@@H:2](SC)[O:3]1
broken P1–H4; formed P1–O3, C2–H4
barrier 2.96 ± 0.09 eV, ΔE = 0.54 ± 0.03 eV

CC[C@@H]1[CH2:1][C@H:2]1[PH:3]C(=O)SC>>CCC([CH3:1])/[CH:2]=[P:3]\C(=O)SC
broken C1–C2, P3–H4; formed C1–H4
barrier 3.19 ± 0.09 eV, ΔE = -0.22 ± 0.03 eV

* * *

CN[O:1][C@@:2](C)([C@@H](C)N)[NH2:3]>>CC(N)[C:2](C)=[NH:3].CN[OH:1]
broken O1–C2, N3–H4; formed O1–H4
barrier 2.26 ± 0.03 eV, ΔE = 0.80 ± 0.03 eV

C[C@@H](N)[C@@](C)(N)[O:3][NH:2][CH3:1]>>C[C@@H](N)[C@@](C)(N)[OH:3].[CH2:1]=[NH:2]
broken C1–H4, N2–O3, N2–H5; formed N2–H4, O3–H5
barrier 3.28 ± 0.03 eV, ΔE = -0.81 ± 0.03 eV

CNO[C@:1](C)([NH2:2])[C@@H:3](C)N>>CNO[C:1](C)=[NH:2].C[CH2:3]N
broken C1–C3, N2–H4; formed C3–H4
barrier 4.24 ± 0.03 eV, ΔE = 0.64 ± 0.03 eV